Computed reactions, easiest found (gas phase, no zero-point energy; relative to separate molecules; ±0.03 eV)

product, barrier, reaction energy (eV)

**CNC(O)SC.OSC1=CC1**
CN[C@@H](O[C@@H]1C[C@H]1SO)SC	1.78	-1.62  (addition)
CN[C@@H](O[C@H]1C[C@@H]1SO)SC	2.15	-1.60  (addition)